Easiest computed reactions found for CSC(=O)Cc1ccc(C(F)(F)F)cc1, by partner (gas phase, no zero-point energy; relative to separate molecules; products apart, ions in contact; ±5 kJ/mol)

| partner | products | barrier (kJ/mol) | reaction energy (kJ/mol) |
|---|---|---|---|
| hydrogen fluoride | CS.O=C(F)Cc1ccc(C(F)(F)F)cc1 | 159 | 25 |
| formonitrile oxide | C#N.CS(=O)C(=O)Cc1ccc(C(F)(F)F)cc1 | 205 | -103 |
| ozone | C[S+]=O.O=C(Cc1ccc(C(F)(F)F)cc1)O[O-] | 64 | -194 |
| hydrogen chloride | CSC(O)(Cl)Cc1ccc(C(F)(F)F)cc1 | 97 | 8 |
| hydrazine | CS.NNC(=O)Cc1ccc(C(F)(F)F)cc1 | 108 | -34 |
| water | CSC(O)(O)Cc1ccc(C(F)(F)F)cc1 | 178 | 3 |